Ring closure (ring of 6): 5 computed examples (electronic energies, gas phase; closed-shell steps only)

(barrier, reaction energy; kcal/mol)
CC/C=C\C=[O+]/C(C)=O>>CCC1C=COC(C)=[O+]1  11.4 ± 0.4  -11.4 ± 0.4
N=C([O-])CCc1ccccc1>>O=C1CCC2=C[CH-]C=CC2N1  27.6 ± 0.8  +25.2 ± 0.8
N=C=C(Cl)SC(S)=C=S>>[S-]C1=C(S)SC(Cl)=C=[NH+]1  28.5 ± 0.7  +0.9 ± 0.7
C=C/N=C(/N)C(=O)F>>NC1=C(F)OCC=N1  41.5 ± 0.6  +19.8 ± 0.6
C=CC(=C=C=O)OC1(F)CS1>>FC1(OC2=CCOC#C2)CS1  67.3 ± 0.8  +64.0 ± 0.8